Calculated barriers (electronic energies, gas phase; relative to separate molecules; closed-shell steps only; ±0.8 kcal/mol)

Start: C=C/N=C1\CCCC1(C)C=C
  C[C@]12CCC[C@]13N=CCC[C@H]23   barrier 43 kcal/mol
  C=C1[C@]2(C)CCC[C@]12/N=C/C   barrier 96 kcal/mol

---

Start: C/C=C(/Cl)CN.NC#CN=C=O
  C[C@H]1C([O-])=NC(=C=[NH2+])[C@@]1(Cl)CN   barrier 20 kcal/mol  ([3+2] cycloaddition)
  C[C@H]1C(N=C=O)=[C-][NH2+][C@@]1(Cl)CN   barrier 26 kcal/mol  ([3+2] cycloaddition)

---

Start: C[C@H]1C[C@]12[BH2-][C@]2(C)C#[O+]
  B[C@@]1(C(C)=C=O)C[C@@H]1C   barrier 3 kcal/mol  (ring opening)
  BC(C)=C=O.CC1=CC1   barrier 64 kcal/mol
  C=C[C@]1(C)[BH2-][C@]1(C)C#[O+]   barrier 72 kcal/mol

---

Start: COC(C)(C)C(N=O)C(C)=O
  C=C(C)OC.CC(=O)/C=N\O   barrier 36 kcal/mol
  COC(C)(C)/C(N=O)=C(/C)O   barrier 61 kcal/mol  ([1,3] hydrogen shift)
  C=C(C)C(N=O)C(C)=O.CO   barrier 67 kcal/mol  (loss of methanol)
  C=C(O)C(N=O)C(C)(C)OC   barrier 71 kcal/mol  ([1,3] hydrogen shift)
  CC1(C)OC[C@](C)(O)[C@@H]1N=O   barrier 79 kcal/mol

---

Start: C[C@]1(Br)C[C@@H]1F.SC1N=N1
  CC(C)(Br)C(F)SC1N=N1   barrier 60 kcal/mol

---

Start: C[BH2-]O/C(CC(C)C)=[S+]\C
  C=C([OH+][BH2-]C)SC.C=CC   barrier 66 kcal/mol  (loss of propene)

---

Start: C#COC(C)C.CCCO[SiH3]
  CCCO[SiH2]/C=C\OC(C)C   barrier 43 kcal/mol  (addition)
  C#CO[SiH2]OCCC.CCC   barrier 59 kcal/mol
  CCC/C=C(\O[SiH3])OC(C)C   barrier 67 kcal/mol
  C=C(CCCO[SiH3])OC(C)C   barrier 73 kcal/mol  (addition)

---

Start: O=C1NNCCC1F
  OC1=NNCCC1F   barrier 47 kcal/mol  ([1,3] hydrogen shift)
  F.O=C1C=CCNN1   barrier 66 kcal/mol  (loss of hydrogen fluoride)
  N=CCC(F)C(=N)O   barrier 69 kcal/mol
  O[C@]12NN1CC[C@@H]2F   barrier 74 kcal/mol
  OC1=C(F)CCNN1   barrier 75 kcal/mol  ([1,3] hydrogen shift)
  [O-]C1=C(F)CCN[NH2+]1   barrier 78 kcal/mol  (hydrogen shift)
  N=NCCC(F)C=O   barrier 91 kcal/mol